[3+2] cycloaddition, calculated (gas phase, no zero-point energy; relative to separate molecules; machine-learned potential)

barrier, reaction energy in kcal/mol
C=C(C)/C=C/N(C)C.O=[O+][O-]>>CN(C)/C=C/C1(C)COOO1  0.3 ± 0.8  -53.0 ± 0.8
CN(C)/C=C/c1ccncc1.O=[O+][O-]>>CN(C)[C@H]1OOO[C@@H]1c1ccncc1  -4.0 ± 1.0  -52.8 ± 1.0
C=[N+](C)[O-].CC(=O)C=C=O>>CC(=O)/C=C1\OCN(C)O1  2.1 ± 0.7  -20.9 ± 0.7
C=C=O.C=[O+][O-]>>C=C1OCOO1  -2.5 ± 0.2  -52.2 ± 0.2
C=[O+][O-].CO/C=C/N(C)C>>CO[C@H]1COO[C@@H]1N(C)C  -6.4 ± 0.7  -67.6 ± 0.7
C=C=O.CN=[N+]=[N-]>>CN1N=NCC1=O  22.9 ± 0.5  -42.8 ± 0.5